Computed reactions and their energies (gas phase, no zero-point energy; relative to separate molecules; ±3 kJ/mol)

C[C:1](OP)=[O:2].OC/C(=[CH:3]/O)[OH:4]>>C[C@:1](OP)([OH:2])[C@@H:3](O)C(CO)=[O:4]
broken O4–H5; formed C1–C3, O2–H5
reaction energy -48 kJ/mol

C[C:1](OP)=[O:2].OC/[C:4](O)=C/[OH:3]>>C[C@@:1](OP)([OH:2])[C@@:4](O)(C=[O:3])CO
broken O3–H5; formed C1–C4, O2–H5
reaction energy -23 kJ/mol

C[C:1](OP)=[O:2].O/C(=[CH:3]\O)[CH2:4]O>>C[C@:1](OP)([OH:2])[C@H:3](O)/C(O)=[CH:4]/O
broken C4–H5; formed C1–C3, O2–H5
reaction energy -15 kJ/mol

OC/[C:4](O)=[CH:3]/O.POC([CH3:1])=[O:2]>>OC[C:4](O)([O:2]C(OP)=[CH2:1])[CH2:3]O
broken C1–H5; formed O2–C4, H5–C3
reaction energy 55 kJ/mol

OC/[C:4](O)=[CH:3]/O.POC([CH3:1])=[O:2]>>OC[C@@H:4](O)[C@H:3](O)[O:2]C(OP)=[CH2:1]
broken C1–H5; formed O2–C3, H5–C4
reaction energy 42 kJ/mol